Calculated barriers (gas phase, electronic energies)

# C=C=NC1CCCC1=C
- N#CCCC1=CCCC1: barrier 0.91 ± 0.03 eV  ([3,3] sigmatropic shift)
- C=C1CCC[C-]1[N+]#CC: barrier 2.60 ± 0.03 eV  ([1,4] hydrogen shift)
- C#CCCC/C=N/C=C: barrier 2.62 ± 0.03 eV
- C#CNC1CCCC1=C: barrier 3.85 ± 0.03 eV

---

# O=C1N=C=NC(O)([SiH3])C12C=C2
- N#CN=C=O.OC([SiH3])=C1C=C1: barrier 0.70 ± 0.03 eV  (retro-[4+2] cycloaddition)
- N=C=NC(=O)C1(C(=O)[SiH3])C=C1: barrier 0.94 ± 0.03 eV
- C=CC1(C(=O)[SiH3])C(=O)N1C#N: barrier 0.97 ± 0.03 eV
- O=C1N=CN=C([OH+][SiH2-])C12C=C2: barrier 2.47 ± 0.03 eV

---

# COC(=O)OC(C)S
- CC=S.COC(=O)O: barrier 1.20 ± 0.02 eV
- CO[C@]1(O)O[C@H](C)S1: barrier 1.99 ± 0.02 eV
- C=CS.COC(=O)O: barrier 2.05 ± 0.02 eV
- CC=O.COC(=O)S: barrier 2.59 ± 0.03 eV  (loss of acetaldehyde)

---

# C#C[C@H]1[C@H]2C[C@@]12F
- C#C/C=C\C(=C)F: barrier 1.63 ± 0.02 eV
- F[C@]12C=C=C[C@@H]1C2: barrier 3.62 ± 0.03 eV  ([1,3] shift of a group)
- C#CC1C2=C1C2.F: barrier 3.97 ± 0.02 eV  (loss of hydrogen fluoride)

---

# C=CC1(ON)CC(O)=C=N1
- C=C[C@]1(ON)C[C@@]1(O)C#N: barrier 0.77 ± 0.09 eV  ([1,3] shift of a group)
- C=C/C(=N\[C]C(=C)O)ON: barrier 0.93 ± 0.09 eV  (ring opening)
- C/C=C(\CC(=O)C#N)ON: barrier 2.09 ± 0.09 eV

---

# COC/C=[NH+]/COC
- C=O.C=[NH+]CCOC: barrier 1.89 ± 0.02 eV  (loss of formaldehyde)
- COC/C=N/C[OH+]C: barrier 1.99 ± 0.02 eV  ([1,3] hydrogen shift)
- C=O.C[O+](C)CC=N: barrier 2.85 ± 0.02 eV  (loss of formaldehyde)
- C=C[NH2+]COC.C=O: barrier 2.93 ± 0.03 eV  (loss of formaldehyde)